Calculated reactions, lowest barriers found (gas phase, no zero-point energy; ±0.6 kcal/mol)

# CO[C@H]1BC[C@H]([SiH3])NC1
→ CO[C@H]1BC[C@H]([SiH2-])[NH2+]C1: barrier 53.9 kcal/mol; ΔE 45.0 kcal/mol  ([1,3] hydrogen shift)